Easiest reactions found, calculated (gas phase, electronic energies; reactants and products apart; from a machine-learned potential, ±0.5 kcal/mol)

reactant: C=COC.N=C[SiH3]
product: COC(C)NC=[SiH2]
barrier: 38 kcal/mol
reaction energy: -6 kcal/mol

reactant: C=COC.N=C[SiH3]
product: CNC([SiH3])CC=O
barrier: 72 kcal/mol
reaction energy: -32 kcal/mol

reactant: C=COC.N=C[SiH3]
product: COCC/N=C/[SiH3]
barrier: 81 kcal/mol
reaction energy: -18 kcal/mol


reactant: O=C=C(CO)C1=CCC1
product: C=CC(=C)C(=C=O)CO
barrier: 36 kcal/mol
reaction energy: -7 kcal/mol

reactant: O=C=C(CO)C1=CCC1
product: O=C/C(CO)=C1/[C@@H]2C[C@H]12
barrier: 64 kcal/mol
reaction energy: 21 kcal/mol

reactant: O=C=C(CO)C1=CCC1
product: C=O.O=C=CC1=CCC1
barrier: 66 kcal/mol
reaction energy: 20 kcal/mol

reactant: O=C=C(CO)C1=CCC1
product: O=C1OCC1C1=CCC1
barrier: 67 kcal/mol
reaction energy: -13 kcal/mol

reactant: O=C=C(CO)C1=CCC1
product: O=C/C(CO)=C1\C=CC1
barrier: 82 kcal/mol
reaction energy: -2 kcal/mol